Loss of hydrogen sulfide, calculated reaction energy and barrier (gas phase, no zero-point energy; products apart; closed-shell steps only)

(reaction energy, barrier; kJ/mol)
CC(=O)N(S)/C(C)=C(\N)Cl | CC(=O)/N=C(\C)C(=N)Cl.S | 24 ± 3 | 143 ± 9
CC(C)(C=C1CC1)CCS | C=CC(C)(C)C=C1CC1.S | 86 ± 3 | 306 ± 3
CCC(C)(S)C(=N)[SiH3] | C=C(CC)C(=N)[SiH3].S | 77 ± 2 | 261 ± 2
SCC1=NC(Cl)CC1 | C=C1CCC(Cl)=N1.S | 78 ± 2 | 283 ± 9
OCCN(O)S | O=NCCO.S | 54 ± 2 | 213 ± 9
CN1O[C@H](S)C[C@H]1N | CN1OC=CC1N.S | 76 ± 2 | 228 ± 2